Calculated relative energies of isomers, kJ/mol (gas phase, electronic energies; best shapes found; machine-learned potential)

CC(=O)NC(C)C=S  0
CC(=S)C(C)NC=O  2 ± 2
C[C@@H]1N[C@@H](C)C(=S)O1  9 ± 2
C=CNC(C)C(O)=S  58 ± 2
C[C@@H]1N2[C@@H](C)O[C@]12S  200 ± 2

C=N/C=C/C  0
C=N/C=C\C  0
CC1C=NC1  28 ± 1

C=C1NC(C)(F)C(Br)=C1N  0
C=C1[N-][C@@](C)(F)[C@@H](Br)C1=[NH2+]  162 ± 3
C=C1[N-][C@@](C)(F)[C@H](Br)C1=[NH2+]  173 ± 9
C[C@@]1(F)N[C][C@]2(N)C[C@@]21Br  215 ± 3

CS/C=C(/N)[SiH3]  0
CSCC(=N)[SiH3]  2 ± 2
CC(N)([SiH3])C=S  6 ± 2
CS/[C-]=C(/[NH3+])[SiH3]  226 ± 2

CC(O)(F)CSN  0
CC(O)(CF)SN  37 ± 2
CC(F)(CO)SN  44 ± 2